Loss of carbon dioxide, calculated (gas phase, electronic energies; products apart; closed-shell steps only; from a machine-learned potential, ±2 kJ/mol)

barrier, reaction energy in kJ/mol
CN(C)N=C=NC(=O)O>>CN(C)NC#N.O=C=O  154  -58
O=C(O)C1NCC1=O>>O=C=O.OC1=CNC1  157  57
NSC(=O)O>>NS.O=C=O  196  -5
O=C(O)C1C=CCN1>>C1=CNCC1.O=C=O  212  -28
O=C(O)C1NCC1=O>>O=C1CNC1.O=C=O  324  -14